Calculated relative energies of isomers, kJ/mol (electronic energies, gas phase; best shapes found; machine-learned potential, ±2 kJ/mol)

CC1CC=NCS1 < CCC/C=N\C=S < C=N[C@H]1C[C@H](C)S1 < C=NCCC(C)=S < C=N/C=C\C(C)S < C=CC/C=N\CS
0, 54, 69, 71, 77, 104

---

CC(C)=C=C=N < CC1=C(C=N)C1 < C=C1C/C1=C/N < CC1=CC/1=C/N
0, 48, 50, 102